Easiest calculated reactions found for N#CC/C=C/C=O, by partner (gas phase, electronic energies; relative to separate molecules; machine-learned potential, ±0.7 kcal/mol)

| partner | products | barrier (kcal/mol) | reaction energy (kcal/mol) |
|---|---|---|---|
| phosphine | N#CCC/C=C\OP | 40.4 | -18.9 |
| pyrrole | N#CC[C@@H]1C=CO[C@@H]2NC=C[C@H]12 | 26.0 | -6.9 |
| methanethiol | CSC(CC#N)CC=O | 39.6 | -20.8 |
| water | N#CC/C=C/C(O)O | 42.3 | -8.1 |
| nitrone | CN1C[C@@H](C=O)[C@H](CC#N)O1 | 4.0 | -30.4 |
| isoprene | CC1=CC[C@@H](CC#N)[C@H](C=O)C1 | 17.8 | -42.6 |